Calculated reactions, lowest barriers found (electronic energies, gas phase; reactants and products apart; closed-shell steps only)

NCC1(O)C=NCCC1=O
1. C=N.O=C1CCNC=C1O; barrier 46.0 ± 0.7 kcal/mol, ΔE = 17.3 ± 0.7 kcal/mol
2. O[C@]12C=NCC[C@@]1(O)NC2; barrier 46.4 ± 0.7 kcal/mol, ΔE = 12.3 ± 0.7 kcal/mol
3. C=NCCC(=O)/C(O)=C/N; barrier 69.5 ± 0.8 kcal/mol, ΔE = 7.0 ± 0.7 kcal/mol
4. NCC1=CN=CCC1=O.O; barrier 69.6 ± 0.7 kcal/mol, ΔE = 7.4 ± 0.7 kcal/mol  (loss of water)
5. NCC1(O)C=[NH+]CC=C1[O-]; barrier 77.0 ± 0.7 kcal/mol, ΔE = 31.6 ± 0.7 kcal/mol  (hydrogen shift)
6. C=C=O.C=N/C=C(/O)CN; barrier 80.6 ± 0.7 kcal/mol, ΔE = 41.0 ± 0.7 kcal/mol  (retro-[4+2] cycloaddition)
7. CN.O=C1C=NCCC1=O; barrier 96.5 ± 0.7 kcal/mol, ΔE = 24.4 ± 0.7 kcal/mol  (loss of methylamine)
C#CN1NC1C.N#CC1(F)C=N1
1. C[C@H]1N=C=CN2[C@@H](N1)[C@@]2(F)C#N; barrier 21.4 ± 0.8 kcal/mol, ΔE = -61.4 ± 0.8 kcal/mol
2. C[C@H]1N=C=CN=C([C@]2(F)C=N2)N1; barrier 28.0 ± 0.8 kcal/mol, ΔE = -65.0 ± 0.8 kcal/mol
3. C[C@H]1NN1C1=C[C@H]1/N=C(\F)C#N; barrier 29.7 ± 0.8 kcal/mol, ΔE = -37.6 ± 0.8 kcal/mol
CC1=C2CNC(N)=C(O[SiH2]2)S1
1. C=C1[SiH2]O[C@]2(C(=N)N)S[C@]12C; barrier 7.2 ± 0.8 kcal/mol, ΔE = -62.9 ± 0.8 kcal/mol  ([3,3] sigmatropic shift)
2. CC1=C2C[N-]C([NH3+])=C(O[SiH2]2)S1; barrier 50.0 ± 0.8 kcal/mol, ΔE = 21.2 ± 0.9 kcal/mol  ([1,3] hydrogen shift)
3. C[C-]1[S+]=C2O[SiH2]C1=CNC2N; barrier 70.5 ± 0.9 kcal/mol, ΔE = 2.3 ± 0.8 kcal/mol  (hydrogen shift)
CN1C=C1N.N=NC(=O)C=O
1. CN1CC1=N.N#N.O=C=CO; barrier 3.8 ± 0.8 kcal/mol, ΔE = -67.3 ± 0.8 kcal/mol  (loss of nitrogen)
NOC1=COO1
1. NOC(=O)C=O; barrier 10.2 ± 2.1 kcal/mol, ΔE = -102.7 ± 0.4 kcal/mol  (ring opening)
2. OOC1=[C-][NH2+]O1; barrier 76.1 ± 0.4 kcal/mol, ΔE = 51.9 ± 0.5 kcal/mol
O=C1C[B-]1(S)[N+]1=CSCS1
1. O=C1CB(S)N2SCSC12; barrier 17.1 ± 0.7 kcal/mol, ΔE = -64.3 ± 0.7 kcal/mol  ([1,3] shift of a group)
FCC#CCCC1=NC1
1. FC/C=C1\CCC12C=N2; barrier 60.7 ± 0.7 kcal/mol, ΔE = -7.0 ± 0.6 kcal/mol
2. FC/C=C1\CCC2=CN21; barrier 70.6 ± 0.6 kcal/mol, ΔE = 17.7 ± 0.6 kcal/mol
3. [C-]#[N+]CCCC#CCF; barrier 70.7 ± 0.6 kcal/mol, ΔE = -18.2 ± 0.6 kcal/mol
4. C=C=C=CCC1=NC1.F; barrier 73.9 ± 0.6 kcal/mol, ΔE = 19.1 ± 0.7 kcal/mol  (loss of hydrogen fluoride)
5. N=C1CC1CC#CCF; barrier 78.1 ± 2.1 kcal/mol, ΔE = 0.1 ± 0.6 kcal/mol
6. FCC1=C=CCC2CN12; barrier 82.1 ± 0.7 kcal/mol, ΔE = 4.6 ± 0.6 kcal/mol
NCc1ccccc1.[CH2-][S+](C)C
1. C[S+](C)CC1(CN)C=C[CH-]C=C1; barrier 28.6 ± 0.8 kcal/mol, ΔE = 20.5 ± 0.8 kcal/mol  (addition)
2. [CH2-][S+](C)CC1C=CCC(CN)=C1; barrier 75.7 ± 0.8 kcal/mol, ΔE = 9.4 ± 0.8 kcal/mol  (addition)
3. [CH2-][S+](C)CC1C=CCC=C1CN; barrier 76.3 ± 0.8 kcal/mol, ΔE = 9.2 ± 0.8 kcal/mol  (addition)
4. [CH2-][S+](C)CC1(CN)C=CCC=C1; barrier 76.4 ± 0.8 kcal/mol, ΔE = 11.7 ± 0.8 kcal/mol  (addition)